Calculated reactions (gas phase, no zero-point energy; reactants and products apart; closed-shell steps only; machine-learned potential)

C[C:1]#[C:2]COCN[SH:3] → C[CH:1]1[C-:2]2COCN[S+:3]12 (rearrangement): broken S3–H4; formed C1–S3, C1–H4, C2–S3; barrier 51.2 ± 2.1 kcal/mol, ΔE = +24.2 ± 0.6 kcal/mol

CC#CC[O:1][CH2:2][NH:3]S → CC#CC[OH:1].S[N:3]=[CH2:2] (fragmentation): broken O1–C2, N3–H4; formed O1–H4; barrier 61.3 ± 0.6 kcal/mol, ΔE = +16.5 ± 0.6 kcal/mol

C[C:1]#C[CH2:2][O:3]CNS → C[C:1](=C=[CH2:2])[O:3]CNS ([1,3] shift of a group): broken C2–O3; formed C1–O3; barrier 73.4 ± 0.6 kcal/mol, ΔE = -2.1 ± 0.6 kcal/mol

C[C:3]1([NH:2][CH3:1])SOCC1=[S:4] → C[C:3]1=C([SH:4])COS1.[CH2:1]=[NH:2] (fragmentation): broken C1–H5, N2–C3; formed S4–H5; barrier 42.5 ± 0.6 kcal/mol, ΔE = +20.8 ± 0.6 kcal/mol

C[NH:1][C:2]1(C)C(=S)CO[S:3]1 → C/[N:1]=[C:2](/C)C(=S)CO[SH:3] (rearrangement): broken N1–H4, C2–S3; formed S3–H4; barrier 49.7 ± 0.6 kcal/mol, ΔE = +16.2 ± 0.7 kcal/mol

C[NH:1][C:2]1(C)SOC[C:3]1=[S:4] → C/[N:1]=[C:2](\C)SOC[C:3][SH:4] (rearrangement): broken N1–H5, C2–C3; formed S4–H5; barrier 73.9 ± 2.1 kcal/mol, ΔE = +54.1 ± 0.7 kcal/mol

CC(C)[C@@:1]1(C)C[C@H:2]1[SH:3] → CC(C)[CH:1](C)C[CH:2]=[S:3] (rearrangement): broken C1–C2, S3–H4; formed C1–H4; barrier 54.4 ± 0.6 kcal/mol, ΔE = -5.2 ± 0.6 kcal/mol

CC(C)[C@]1(C)[CH2:1][C@@H:2]1[SH:3] → CC(C)C(C)([CH3:1])[CH:2]=[S:3] (rearrangement): broken C1–C2, S3–H4; formed C1–H4; barrier 57.5 ± 0.6 kcal/mol, ΔE = -6.4 ± 0.6 kcal/mol

CC(C)[C@@:1]1(C)[CH2:2][C@H:3]1S → CC(C)/[C:1](C)=[CH:2]\[CH2:3]S (rearrangement): broken C1–C3, C2–H4; formed C3–H4; barrier 66.8 ± 0.6 kcal/mol, ΔE = -5.4 ± 0.6 kcal/mol

CC(C)[C@@:1]1([CH3:2])C[C@H:3]1S → CC(C)[C:1](C[CH2:3]S)=[CH2:2] (rearrangement): broken C1–C3, C2–H4; formed C3–H4; barrier 68.4 ± 0.6 kcal/mol, ΔE = -4.6 ± 0.6 kcal/mol

CC(C)[C@@:1]1(C)[CH2:2][C@H:3]1S → CC(C)/[C:1](C)=[C:3](\S)[CH3:2] (rearrangement): broken C1–C2, C3–H4; formed C2–H4; barrier 70.8 ± 0.6 kcal/mol, ΔE = -7.9 ± 0.6 kcal/mol

CC(C)[C@@:1]1([CH3:2])[C@@H](S)[CH2:3]1 → CC(C)[C:1](C(S)[CH3:3])=[CH2:2] (rearrangement): broken C1–C3, C2–H4; formed C3–H4; barrier 83.4 ± 2.1 kcal/mol, ΔE = -5.5 ± 0.6 kcal/mol

C/C(N=[C:2]=O)=[CH:1]\C → CC1=N[C:2](=O)[CH:1]1C (ring closure (ring of 4)): formed C1–C2; barrier 40.6 ± 0.5 kcal/mol, ΔE = +14.8 ± 0.5 kcal/mol

C/[CH:1]=[C:2](\C)[N:3]=C=[O:4] → C(#[N:3])[OH:4].C[C:1]#[C:2]C (fragmentation): broken C1–H5, C2–N3; formed O4–H5; barrier 71.7 ± 0.5 kcal/mol, ΔE = +54.3 ± 0.5 kcal/mol

C/C=[C:1](\[CH3:2])[N:3]=C=[O:4] → C(#[N:3])[OH:4].CC=[C:1]=[CH2:2] (fragmentation): broken C1–N3, C2–H5; formed O4–H5; barrier 74.9 ± 0.5 kcal/mol, ΔE = +58.4 ± 0.5 kcal/mol

C/C(=C\[CH3:1])N=[C:2]=O → C/C(C=[CH2:1])=N/[CH:2]=O ([1,5] hydrogen shift): broken C1–H3; formed C2–H3; barrier 79.8 ± 0.5 kcal/mol, ΔE = +16.5 ± 0.5 kcal/mol

F[C@@H:3]1S[C@@H]1Cl.N#C[C:2]#CN=[CH2:1] → N#C[CH:2]=C=N[CH2:1][C@@:3]1(F)S[C@@H]1Cl (addition): broken C3–H4; formed C1–C3, C2–H4; barrier 59.3 ± 0.8 kcal/mol, ΔE = -37.6 ± 0.8 kcal/mol

C=C(C)C([NH2:1])[SiH3:2] → C=C(C)C([NH3+:1])[SiH2-:2] ([1,3] hydrogen shift): broken Si2–H3; formed N1–H3; barrier 54.9 ± 0.4 kcal/mol, ΔE = +43.4 ± 0.5 kcal/mol

CC(=[CH2:1])[CH:2]([SiH3])[NH2:3] → C/C([CH2:1][NH2:3])=[CH:2]/[SiH3] ([1,3] shift of a group): broken C2–N3; formed C1–N3; barrier 68.8 ± 0.4 kcal/mol, ΔE = -3.3 ± 0.4 kcal/mol

C[C:2](=[CH2:1])[CH:3](N)[SiH3:4] → C[C@:2]1([SiH3:4])[CH2:1][C@@H:3]1N (rearrangement): broken C3–Si4; formed C1–C3, C2–Si4; barrier 73.8 ± 2.1 kcal/mol, ΔE = +4.7 ± 0.4 kcal/mol

C[C:2](C([SiH3])[NH2:3])=[CH2:1] → C[C:2]1([CH3:1])C([SiH3])[NH:3]1 (rearrangement): broken N3–H4; formed C1–H4, C2–N3; barrier 75.2 ± 0.4 kcal/mol, ΔE = +7.1 ± 0.4 kcal/mol

C=[C:1](C)[CH:2]([SiH3])[NH2:3] → C=[CH:1]C.[SiH3][CH:2]=[NH:3] (loss of propene): broken C1–C2, N3–H4; formed C1–H4; barrier 81.4 ± 2.0 kcal/mol, ΔE = +24.4 ± 0.4 kcal/mol

CC1=[C:1]([CH2:2][OH:3])[NH:4]1 → CC1=[C-:1][NH2+:4]1.[CH2:2]=[O:3] (loss of formaldehyde): broken C1–C2, O3–H5; formed N4–H5; barrier 30.3 ± 0.4 kcal/mol, ΔE = +33.6 ± 0.4 kcal/mol

CC1=C([CH2:1]O)[NH:2]1 → CC1=[N:2]C/1=[CH:1]\O.[H:3][H:4] (loss of hydrogen): broken C1–H3, N2–H4; formed H3–H4; barrier 58.2 ± 0.4 kcal/mol, ΔE = +12.1 ± 0.4 kcal/mol

CC[NH:1][CH:2]1O[SiH2:5][NH:4][O:3]1 → CC/[N:1]=[CH:2]/O[SiH2:5][O:3][NH2:4] (rearrangement): broken N1–H6, C2–O3, N4–Si5; formed O3–Si5, N4–H6; barrier 24.8 ± 0.6 kcal/mol, ΔE = -13.7 ± 0.6 kcal/mol

CC[NH:1][CH:2]1ON[SiH2][O:3]1 → CC/[N:1]=[CH:2]/ON[SiH2][OH:3] (rearrangement): broken N1–H4, C2–O3; formed O3–H4; barrier 32.3 ± 0.6 kcal/mol, ΔE = -4.7 ± 0.6 kcal/mol

CCN[NH:1][C:2](C)(N(C)N)[CH3:3] → CCN/[N:1]=[C:2](\C)N(C)N.[CH4:3] (loss of methane): broken N1–H4, C2–C3; formed C3–H4; barrier 74.8 ± 0.8 kcal/mol, ΔE = +2.2 ± 0.7 kcal/mol

C[C@@H]1C[Si@@H:1](N)[O:2][NH:3]1 → C[C@@H]1C[Si@:1](N)([OH:2])[NH:3]1 (rearrangement): broken Si1–H4, O2–N3; formed Si1–N3, O2–H4; barrier 58.1 ± 2.1 kcal/mol, ΔE = -56.9 ± 0.5 kcal/mol

C[C@@H]1C[Si@@H:1](N)[O:2][NH:3]1 → CC(C[SiH2:1]N)[N:3]=[O:2] (rearrangement): broken Si1–O2, N3–H4; formed Si1–H4; barrier 78.8 ± 0.5 kcal/mol, ΔE = +49.0 ± 0.5 kcal/mol

CC[PH:1]B1CC1.C[C:2](Cl)=[C:3](O)O → CC[P:1](B1CC1)[C:3](O)(O)[CH:2](C)Cl (addition): broken P1–H4; formed P1–C3, H4–C2; barrier 39.9 ± 0.8 kcal/mol, ΔE = -20.5 ± 0.8 kcal/mol

COCC1=C(OC)[C:1](=O)[CH:2]1N → COC/C(C(OC)=[C:1]=O)=[CH:2]\N (ring opening): broken C1–C2; barrier 28.6 ± 0.8 kcal/mol, ΔE = +10.2 ± 0.8 kcal/mol

COC[C:1]1=C(OC)[C:2](=O)[CH:3]1[NH2:4] → COC[CH:1](C(OC)=[C:2]=O)[CH:3]=[NH:4] (rearrangement): broken C2–C3, N4–H5; formed C1–H5; barrier 79.4 ± 2.1 kcal/mol, ΔE = +14.2 ± 0.8 kcal/mol

COC[C:1]1=[C:2](OC)C(=O)C1[NH2:3] → COC[C@@:1]12[C@@H](C(=O)[C@H:2]1OC)[NH:3]2 (rearrangement): broken N3–H4; formed C1–N3, C2–H4; barrier 84.3 ± 0.8 kcal/mol, ΔE = +18.1 ± 0.8 kcal/mol

COCC1=C(OC)C(=[O:1])[CH:2]1N → COCC1=C(OC)C([OH:1])=[C:2]1N ([1,3] hydrogen shift): broken C2–H3; formed O1–H3; barrier 98.5 ± 0.8 kcal/mol, ΔE = +43.4 ± 0.8 kcal/mol